Computed reactions, easiest found (electronic energies, gas phase; reactants and products apart; machine-learned potential, ±3 kJ/mol)

# CCO.CSC(=O)CO
- CCOC(O)(CO)SC: barrier 158 kJ/mol, ΔE = -6 kJ/mol
- CCOC(=O)CO.CS: barrier 165 kJ/mol, ΔE = -25 kJ/mol

# CCO.CSC(=O)CCC(C)=O
- CCOC(O)(CCC(C)=O)SC: barrier 175 kJ/mol, ΔE = +4 kJ/mol
- CCC(=O)SC.CCOC(C)=O: barrier 283 kJ/mol, ΔE = -51 kJ/mol
- CC(=O)CCC(=O)O.CCSC: barrier 348 kJ/mol, ΔE = -54 kJ/mol

# CC#CCC(=O)SC.CCO
- CC#CCC(O)(OCC)SC: barrier 169 kJ/mol, ΔE = -12 kJ/mol
- C/C=C(\CC(=O)SC)OCC: barrier 214 kJ/mol, ΔE = -129 kJ/mol